Isomers, calculated energies in kJ/mol (gas phase, no zero-point energy; best shapes found; ±2 kJ/mol)

isomer,energy
C[C@H]1CC[C@@H](F)C1,0
CC(C)/C=C/CF,72
C[C@@H]1C[C@H](CF)C1,85

---

isomer,energy
Oc1cc(Br)ccn1,0
O=c1cc(Br)cc[nH]1,2
O=C1CC(Br)=CC=N1,99
OC1=NC=C=C(Br)C1,297